Isomers by computed energy, kcal/mol (gas phase, electronic energies; best shapes found; machine-learned potential, ±0.6 kcal/mol)

isomer,energy
CC(OC(=O)S)SCO,0.0
CC(O)SCOC(O)=S,8.6
CC(OC(O)=S)SCO,9.0

---

isomer,energy
C=CC/C=C/C=C/SC,0.0
C=CC[C@@H]1[C@@H](C)[C@H]1C=S,4.4
C=CCC1=CC(SC)C1,9.6
C=CC[C@H]1[C@@H]2[C@@H](SC)[C@H]12,28.6

---

isomer,energy
C=C/C=C/C(F)(F)F,0.0
C=C/C=C\C(F)(F)F,2.2
FC(F)(F)[C@@H]1[C@@H]2C[C@@H]21,28.1
FC(F)=C[C@@H]1C[C@@H]1F,28.7

---

isomer,energy
[SiH3]/C=C\C=C\Br,0.0
Br[C@@H]1[C@@H]2C[SiH2][C@H]12,0.7
[SiH3][C@H]1[C@@H]2[C@@H](Br)[C@@H]12,27.4

---

isomer,energy
CC1=C(Br)C(S)CC1=O,0.0
CC1C(=O)CC(S)=C1Br,3.7
CC1=C(O)CC(S)=C1Br,12.9
CC1=C(Br)C(S)C=C1O,14.5

---

isomer,energy
CCC(C)(F)OC(C)=O,0.0
CCC(C)(F)OCC=O,24.6
CC[C@@](C)(F)O[C@@H]1CO1,39.6

---

isomer,energy
CC(C#N)C(=O)Cl,0.0
[C-]#[N+]C(C)C(=O)Cl,21.9
CC1(Cl)C=NC1=O,26.3
[C-]#[N+]/C(C)=C(\O)Cl,34.1
CC1(C(=O)Cl)C=N1,35.9

---

isomer,energy
CCN=C(CC)CC,0.0
C/C=C(\CC)NCC,3.0
CCNC1(CC)CC1,14.4

---

isomer,energy
CC1=COCC(N)=N1,0.0
C=C1COCC(N)=N1,3.6
CC1=NC(=N)COC1,4.2
C=C1COCC(=N)N1,4.6
COC/C(C)=N\C#N,15.7
N=C1COCC2CN12,26.8

---

isomer,energy
CC1(C)CCCN=CO1,0.0
C=NC1CCOC1(C)C,8.5
CC1(C)OCN2CCC21,15.6
C=C(C)C1CCN1CO,27.1
C=CC(C)(C)OCN=C,28.0
CC1(C)OC[NH+]2C[CH-]C21,87.0